Calculated reactions, lowest barriers found (gas phase, electronic energies; products apart; closed-shell steps only)

**C1=COCN1**

| product | barrier (kJ/mol) | reaction energy (kJ/mol) |
|---|---|---|
| C=[NH+]/C=C\[O-] | 97 ± 2 | +37 ± 2 |
| C1=[NH+][CH-]OC1 | 269 ± 2 | +146 ± 1 |
| N=CC1CO1 | 271 ± 1 | +51 ± 2 |

**NC1CC(=C=O)C1**

| product | barrier (kJ/mol) | reaction energy (kJ/mol) |
|---|---|---|
| C=C=C=O.C=CN | 273 ± 9 | +130 ± 2 |
| CC(=C=O)CC=N | 365 ± 2 | -46 ± 2 |

**CCOC(O)=C=C=O**

| product | barrier (kJ/mol) | reaction energy (kJ/mol) |
|---|---|---|
| CCOC(=O)C=C=O | 126 ± 1 | -114 ± 1 |
| C=C.O=C=CC(=O)O | 168 ± 1 | -38 ± 1 |
| CCO.O=C=C=C=O | 181 ± 1 | +3 ± 1 |
| CCC(=C=O)C(=O)O | 220 ± 1 | -154 ± 1 |
| C=C.O=C=C=C(O)O | 268 ± 1 | +81 ± 1 |
| CC=O.O=CC#CO | 282 ± 1 | +160 ± 1 |
| CCOC#CC(=O)O | 299 ± 2 | +37 ± 1 |

**CC(/N=C\N)N(C)C=S**

| product | barrier (kJ/mol) | reaction energy (kJ/mol) |
|---|---|---|
| C/C=N/C=N.CNC=S | 164 ± 3 | +104 ± 3 |
| C/N=C\S.C=C/N=C\N | 256 ± 3 | +156 ± 3 |
| C/C(=N\C=N)N(C)C=S.[H][H] | 268 ± 3 | +148 ± 3 |
| C.CN(C=S)/C=N/C=N | 268 ± 3 | +87 ± 3 |
| C/C=N/CN.C=NC=S | 288 ± 3 | +193 ± 3 |